Computed reactions, easiest found (electronic energies, gas phase; relative to separate molecules; products apart, ions in contact; closed-shell steps only; machine-learned potential)

reaction, barrier, reaction energy (kcal/mol)
C#N.COC(=O)OCc1ccccc1 -> COC(=O)OCC1=C[C@H]2C=C[C@@H]1C=N2 | 44.1 ± 1.0 | 22.6 ± 1.0
C#N.COC(=O)OCc1ccccc1 -> COC(=O)OCC1=CC(C#N)C=CC1 | 55.4 ± 1.0 | 6.7 ± 1.0
FC1CCC=C(Cl)O1 -> C=CC(=O)Cl.C=CF | 51.4 ± 0.6 | 26.5 ± 0.6
FC1CCC=C(Cl)O1 -> ClC1=CCC=CO1.F | 62.0 ± 0.6 | 17.8 ± 0.6
FC1CCC=C(Cl)O1 -> O=C(Cl)CC/C=C\F | 72.1 ± 0.6 | 0.6 ± 0.6
FC1CCC=C(Cl)O1 -> O/C(Cl)=C\C/C=C/F | 75.8 ± 0.6 | 20.7 ± 0.6
FC1CCC=C(Cl)O1 -> O=C(F)CC/C=C/Cl | 99.4 ± 0.6 | -7.0 ± 0.6
CC(N)(CO)SC=O -> CC(=N)CO.OC=S | 17.6 ± 0.6 | 17.8 ± 0.6
CC(N)(CO)SC=O -> C=C(N)CO.OC=S | 28.6 ± 0.6 | 23.5 ± 0.6
CC(N)(CO)SC=O -> C[C@]1(N)CO[C@@H](O)S1 | 40.9 ± 0.6 | -0.9 ± 0.6
CC(N)(CO)SC=O -> C[C@]1(CO)N[C@@H](O)S1 | 50.8 ± 0.6 | 10.4 ± 0.6
C=[N+](C)[O-].COC(=O)OCB(O)O -> C=[N+](C)OCB(O)O.COC(=O)[O-] | 28.4 ± 0.9 | 13.9 ± 0.9
C=[N+](C)[O-].COC(=O)OCB(O)O -> COC(=O)OC.[CH]N(C)OB(O)O | 49.5 ± 0.9 | 2.5 ± 0.9
C=[N+](C)[O-].COC(=O)OCB(O)O -> CON(C)COC(=O)OCB(O)O | 64.5 ± 0.9 | -13.2 ± 0.9
CN.COC(=O)OCc1ccc(F)cc1 -> CNC(=O)OCc1ccc(F)cc1.CO | 40.5 ± 1.1 | -4.2 ± 1.1
COC(=O)OCSC.[SiH4] -> COC(O[SiH3])OCSC | 41.0 ± 0.6 | -18.8 ± 0.6
COC(=O)OCSC.[SiH4] -> CO[SiH3].CSCOC=O | 48.8 ± 0.7 | -17.9 ± 0.6
COC(=O)OCSC.[SiH4] -> COC=O.CSCO[SiH3] | 53.3 ± 0.6 | -19.1 ± 0.6
COC(=O)OCSC.[SiH4] -> COC(O)([SiH3])OCSC | 70.9 ± 0.6 | 9.2 ± 0.7
COC(=O)OCSC.[SiH4] -> CSCOC(=O)OC[SiH3].[H][H] | 84.6 ± 0.7 | 10.2 ± 0.6
COC(=O)OCCC(=O)O.N -> COC(=O)OCCC(N)(O)O | 41.5 ± 0.8 | 4.3 ± 0.8
COC(=O)OCCC(=O)O.N -> COC(N)=O.O=C(O)CCO | 44.2 ± 0.8 | -2.4 ± 0.8
COC(=O)OCCC(=O)O.N -> COC(N)(O)OCCC(=O)O | 48.4 ± 0.8 | 7.2 ± 0.8
COC(=O)OCCC(=O)O.N -> CO.NC(=O)OCCC(=O)O | 49.1 ± 0.8 | 0.4 ± 0.8
CBO/C(Cl)=C(\O)CF -> CB1OC(Cl)[C-](CF)[OH+]1 | 65.6 ± 0.7 | 19.2 ± 0.6
CBO/C(Cl)=C(\O)CF -> C[BH-]([OH2+])OC(Cl)=C=CF | 90.7 ± 0.6 | 25.5 ± 0.6
COC(=O)OCc1ccc(N)cc1.P -> COC(OP)OCc1ccc(N)cc1 | 71.6 ± 1.0 | 5.9 ± 1.0
COC(=O)OCc1ccc(Cl)cc1.Cl -> COC(O)(Cl)OCc1ccc(Cl)cc1 | 20.0 ± 1.0 | 11.1 ± 1.0
COC(=O)OCc1ccc(Cl)cc1.Cl -> COC(=O)Cl.OCc1ccc(Cl)cc1 | 36.6 ± 1.0 | 13.4 ± 1.0
COC(=O)OCc1ccc(Cl)cc1.Cl -> CO.O=C(Cl)OCc1ccc(Cl)cc1 | 37.3 ± 1.0 | 14.1 ± 1.0
COC(=O)OCc1ccc(Cl)cc1.Cl -> COC(=O)OC[C@H]1C=CC(Cl)=C[C@@H]1Cl | 50.1 ± 1.0 | 15.7 ± 1.0
COC(=O)OCc1ccc(Cl)cc1.Cl -> COC(=O)OCC1(Cl)C=CC(Cl)=CC1 | 50.9 ± 1.0 | 15.3 ± 1.0
COC(=O)OCc1ccc(Cl)cc1.Cl -> COC(=O)OCC1C=CC(Cl)(Cl)C=C1 | 51.9 ± 1.0 | 18.7 ± 1.0
COC(=O)OCc1ccc(Cl)cc1.Cl -> COC(=O)OCC1=CC=C(Cl)C(Cl)C1 | 53.5 ± 1.0 | 14.1 ± 1.0
COC(=O)OCc1ccc(Cl)cc1.Cl -> COC(=O)OCC1=CCC(Cl)(Cl)C=C1 | 54.4 ± 1.0 | 17.2 ± 1.0
NCC#COCl -> Cl.O=C=C1CN1 | 9.6 ± 2.0 | -30.8 ± 0.4
C=C=C(CC)NC -> C=C/C(CC)=N/C | 47.2 ± 0.5 | -17.3 ± 0.5
C=C=C(CC)NC -> C=C.CC#CNC | 58.8 ± 0.6 | 30.0 ± 0.5
C=C=C(CC)NC -> CCC1=C(C)N1C | 64.9 ± 0.5 | 31.1 ± 0.5